Easiest reactions found, calculated (electronic energies, gas phase; relative to the pair in contact; ±2 kJ/mol)

O=P([O-])(O)O.S=C=S

| product | barrier (kJ/mol) | reaction energy (kJ/mol) | kind |
|---|---|---|---|
| O=P(O)(O)OC(=S)[S-] | 42 | -12 | addition |